CC(=O)CCN=C=S with 6 partners: lowest calculated barriers found (electronic energies, gas phase; relative to separate molecules; closed-shell steps only; machine-learned potential, ±0.8 kcal/mol)

- phosphine → CC(=O)CCN(P)C=S (barrier 55.2 kcal/mol, reaction energy -16.6 kcal/mol)
- trimethylamine → CN(C)CC1(C)CCN=C(S)O1 (barrier 76.5 kcal/mol, reaction energy -11.6 kcal/mol)
- methyl vinyl ether → COC(C)O/C(C)=C\CN=C=S (barrier 33.0 kcal/mol, reaction energy -8.6 kcal/mol)
- ozone → CC(=O)CC/N=C1\OOOS1 (barrier 14.1 kcal/mol, reaction energy -25.6 kcal/mol)
- hydrogen chloride → CC(=O)CC/N=C(/S)Cl (barrier 25.2 kcal/mol, reaction energy +1.5 kcal/mol)
- acetic acid → CC(=O)OC(C)(O)CCN=C=S (barrier 40.5 kcal/mol, reaction energy -9.9 kcal/mol)